Computed reactions, easiest found (gas phase, electronic energies; reactants and products apart; closed-shell steps only)

{
 "reactant": "C[C@H](ON)[C@@]12CN1O2",
 "reactions_kcal_mol": [
  {
   "product": "C=NC(=O)C(C)ON",
   "reaction_energy": -70.8,
   "barrier": 11.5,
   "error": 0.6
  },
  {
   "product": "C=C(N=O)C(C)ON",
   "reaction_energy": -23.0,
   "barrier": 31.4,
   "error": 2.1
  }
 ]
}

{
 "reactant": "N#COC1C=NCN1",
 "reactions_kcal_mol": [
  {
   "product": "O=C=NN1C=CNC1",
   "reaction_energy": 15.4,
   "barrier": 26.6,
   "error": 0.6,
   "type": "[3,3] sigmatropic shift"
  },
  {
   "product": "C=NC(C=N)OC#N",
   "reaction_energy": 18.4,
   "barrier": 40.2,
   "error": 0.6
  }
 ]
}

{
 "reactant": "FN1OSOC2=C1ON2.N=C=CCC=O",
 "reactions_kcal_mol": [
  {
   "product": "N=C(/C=C/C=O)[C@]12ON[C@H]1OSON2F",
   "reaction_energy": -58.8,
   "barrier": 23.5,
   "error": 1.1,
   "type": "addition"
  },
  {
   "product": "O=CC/C=C/NC12ON=C1OSON2F",
   "reaction_energy": -54.1,
   "barrier": 34.9,
   "error": 1.1,
   "type": "addition"
  }
 ]
}

{
 "reactant": "C=C/C(C)=C(/Br)CC(C)O",
 "reactions_kcal_mol": [
  {
   "product": "C/C=C(C)\\C(Br)=C\\C(C)O",
   "reaction_energy": 2.3,
   "barrier": 42.2,
   "error": 0.7,
   "type": "[1,5] hydrogen shift"
  },
  {
   "product": "CC1=CC[C@]1(Br)C[C@@H](C)O",
   "reaction_energy": 6.0,
   "barrier": 43.7,
   "error": 0.7,
   "type": "ring closure (ring of 4)"
  },
  {
   "product": "C=CC(C)C(=C)Br.CC=O",
   "reaction_energy": 21.3,
   "barrier": 51.0,
   "error": 0.7,
   "type": "loss of acetaldehyde"
  },
  {
   "product": "CC1=CCO[C@H](C)C[C@H]1Br",
   "reaction_energy": -5.8,
   "barrier": 66.0,
   "error": 0.7
  }
 ]
}

{
 "reactant": "C/N=C(\\C)C(O)(O)OC",
 "reactions_kcal_mol": [
  {
   "product": "C/N=C(\\C)C(=O)O.CO",
   "reaction_energy": 2.5,
   "barrier": 38.1,
   "error": 0.6,
   "type": "loss of methanol"
  },
  {
   "product": "C/N=C(\\C)C(=O)OC.O",
   "reaction_energy": 2.9,
   "barrier": 43.5,
   "error": 0.6,
   "type": "loss of water"
  },
  {
   "product": "C=NC(C)=C(O)O.CO",
   "reaction_energy": 22.1,
   "barrier": 75.6,
   "error": 2.1,
   "type": "loss of methanol"
  }
 ]
}

{
 "reactant": "C=C(/C=C\\F)CC1CS1",
 "reactions_kcal_mol": [
  {
   "product": "C=C(/C=C\\F)C/C=C\\S",
   "reaction_energy": 3.3,
   "barrier": 60.0,
   "error": 2.1
  },
  {
   "product": "C=C(S)CC(=C)/C=C\\F",
   "reaction_energy": 2.4,
   "barrier": 61.2,
   "error": 2.1
  }
 ]
}

{
 "reactant": "C[C@H]1C[C@H](O)N[C@]1(C)O",
 "reactions_kcal_mol": [
  {
   "product": "CC(=O)[C@@H](C)C[C@@H](N)O",
   "reaction_energy": 5.1,
   "barrier": 43.6,
   "error": 0.6
  },
  {
   "product": "C[C@H]1CC=N[C@]1(C)O.O",
   "reaction_energy": 11.3,
   "barrier": 56.9,
   "error": 0.6,
   "type": "loss of water"
  },
  {
   "product": "CC1=N[C@@H](O)C[C@@H]1C.O",
   "reaction_energy": 9.9,
   "barrier": 57.2,
   "error": 0.7,
   "type": "loss of water"
  }
 ]
}

{
 "reactant": "O=C(Cl)N1CC(=O)C2(Cl)CN12",
 "reactions_kcal_mol": [
  {
   "product": "O=C(Cl)[N+]1=NCC(Cl)=C([O-])C1",
   "reaction_energy": 26.2,
   "barrier": 30.4,
   "error": 2.2,
   "type": "ring opening"
  },
  {
   "product": "[O-]C1=C(Cl)N2COC(Cl)=[N+]2C1",
   "reaction_energy": 47.5,
   "barrier": 61.5,
   "error": 0.8,
   "type": "[1,5] shift of a group"
  },
  {
   "product": "ClC1=NC1.O=C1CN=C(Cl)O1",
   "reaction_energy": 12.8,
   "barrier": 63.4,
   "error": 0.8
  },
  {
   "product": "O=C1N(Cl)CC(=O)C2(Cl)CN12",
   "reaction_energy": 6.1,
   "barrier": 64.2,
   "error": 2.1
  },
  {
   "product": "O=C(C/N=C(/O)Cl)C1(Cl)C=N1",
   "reaction_energy": 6.8,
   "barrier": 67.0,
   "error": 0.8
  },
  {
   "product": "O=C(Cl)NCC(=O)C1(Cl)C=N1",
   "reaction_energy": -11.9,
   "barrier": 76.3,
   "error": 0.8
  }
 ]
}